Calculated relative energies of isomers, kcal/mol (electronic energies, gas phase; best shapes found; from a machine-learned potential, ±0.8 kcal/mol)

| isomer | energy |
|---|---|
| O=c1cc(-c2ccc(Cl)cc2)[nH]c(=O)[nH]1 | 0 |
| O=C1CC(c2ccc(Cl)cc2)=[NH+]C([O-])=N1 | 42 |
| O=C1C=C(c2ccc(Cl)cc2)N=C([O-])[NH2+]1 | 43 |

| isomer | energy |
|---|---|
| O=C(CCc1ccccc1)NCS | 0 |
| O=C(CCc1ccccc1)[NH2+]C[S-] | 39 |
| C=C(NCS)OC1C=CC=CC1=C | 67 |

| isomer | energy |
|---|---|
| O=C1NC(=O)C(C(F)(F)F)N1 | 0 |
| O=C1NC(O)=NC1C(F)(F)F | 15 |
| NC(=O)C(N=C=O)C(F)(F)F | 16 |
| O=C1N=C(O)C(C(F)(F)F)N1 | 16 |
| O=C1N=C(O)NC1C(F)(F)F | 17 |
| O=c1[nH]c(O)c(C(F)(F)F)[nH]1 | 20 |
| NC(C(=O)N=C=O)C(F)(F)F | 25 |

| isomer | energy |
|---|---|
| CC(=O)NCOc1ccccc1 | 0 |
| C/C(O)=N\COc1ccccc1 | 13 |
| CC(=O)N1CO[C@@H]2C=CC=C[C@H]21 | 34 |

| isomer | energy |
|---|---|
| COC1NC(=O)NC1=O | 0 |
| COC(N=C=O)C(N)=O | 13 |
| COC1NC(=O)N=C1O | 17 |
| COC1N=C(O)NC1=O | 18 |
| COC1NC(O)=NC1=O | 19 |
| COC(N)C(=O)N=C=O | 24 |
| COC(=C=O)NC(N)=O | 42 |

| isomer | energy |
|---|---|
| C/C=C(\CC)CCC(=O)SC | 0 |
| C=C(OC(C)C(=C)CC)SC | 28 |
| [CH-]=C(OC(C)C(=C)CC)[SH+]C | 112 |